Calculated reactions, lowest barriers found (gas phase, no zero-point energy; reactants and products apart; ±0.6 kcal/mol)

{
 "reactant": "C=C(C)SCBr.O=COC=O",
 "reactions_kcal_mol": [
  {
   "product": "C=C(CC(O)OC=O)SCBr",
   "barrier": 29,
   "reaction_energy": -11,
   "type": "addition"
  },
  {
   "product": "C=C(C)SC(Br)C=O.O=CO",
   "barrier": 73,
   "reaction_energy": 2
  },
  {
   "product": "C=C(CC=O)SCBr.O=CO",
   "barrier": 73,
   "reaction_energy": 1
  }
 ]
}
{
 "reactant": "C=CC(C)=C=C(N)NC",
 "reactions_kcal_mol": [
  {
   "product": "C=C/C(C)=C/[C-](N)[NH+]=C",
   "barrier": 37,
   "reaction_energy": 10,
   "type": "[1,4] hydrogen shift"
  },
  {
   "product": "CN/C(N)=C1/CC=C1C",
   "barrier": 40,
   "reaction_energy": -5,
   "type": "ring closure (ring of 4)"
  },
  {
   "product": "C=C/C(C)=C/C(N)=N/C",
   "barrier": 42,
   "reaction_energy": -23,
   "type": "[1,3] hydrogen shift"
  },
  {
   "product": "C=C/C(C)=C/C(=N)NC",
   "barrier": 47,
   "reaction_energy": -25,
   "type": "[1,3] hydrogen shift"
  },
  {
   "product": "C=CC(C)=C=C([NH-])[NH2+]C",
   "barrier": 51,
   "reaction_energy": 37,
   "type": "[1,3] hydrogen shift"
  },
  {
   "product": "CNC(=N)C1=C(C)C1C",
   "barrier": 53,
   "reaction_energy": 4
  },
  {
   "product": "C=CC(C)=C=C([NH3+])[N-]C",
   "barrier": 55,
   "reaction_energy": 41,
   "type": "[1,3] hydrogen shift"
  },
  {
   "product": "C=CC(C)C#CN.C=N",
   "barrier": 57,
   "reaction_energy": 31
  },
  {
   "product": "CNC1=[C-]C(C)=CC[NH2+]1",
   "barrier": 59,
   "reaction_energy": 40,
   "type": "ring closure (ring of 6)"
  },
  {
   "product": "C=C/C(C)=C\\C(N)=N\\C",
   "barrier": 64,
   "reaction_energy": -23,
   "type": "[1,3] hydrogen shift"
  }
 ]
}
{
 "reactant": "C=C(CC)SO.S=C1CCP1",
 "reactions_kcal_mol": [
  {
   "product": "CCC(C)=S=O.SC1=PCC1",
   "barrier": 11,
   "reaction_energy": -10
  },
  {
   "product": "CCC(CSC1=CCP1)SO",
   "barrier": 27,
   "reaction_energy": -20,
   "type": "addition"
  },
  {
   "product": "C=C(CC)SOPCCC=S",
   "barrier": 45,
   "reaction_energy": -24
  }
 ]
}